Easiest reactions found, calculated (gas phase, electronic energies; reactants and products apart; closed-shell steps only; ±0.7 kcal/mol)

product, barrier, reaction energy (kcal/mol)

**Nc1ccccc1.O=S=O**
N=C1C=CC=CC1S(=O)O	27	26  (addition)
NC1=CC2C=CC1S(=O)O2	38	36  ([4+2] cycloaddition)
NC1=CC2C=CC1OS2=O	41	37  ([4+2] cycloaddition)
Nc1ccc(S(=O)O)cc1	56	5  (addition)
**N=C1CCOCC1F**
F.N=C1C=COCC1	66	5  (loss of hydrogen fluoride)
NC1=CCOCC1F	73	3  ([1,3] hydrogen shift)
C=CC(=N)C(F)CO	78	10
C=C(F)C(=N)CCO	83	10
CCOCC(F)C#N	103	9
N#CCCOCCF	106	5
**C/N=C1/C(C)CN(C)N1C**
C=NCC(C)/C(=N/C)NC	62	-10
**C/C=C(\CO)C(C)(F)OC**
C=O.CC/C(CO)=C(\C)F	50	18  (loss of formaldehyde)
C=C(OC)/C(=C/C)CO.F	53	17  (loss of hydrogen fluoride)
C=CC(=C)C(C)(F)OC.O	64	12  (loss of water)
C=C(F)/C(=C/C)CO.CO	74	24  (loss of methanol)
C/C=C(\CO)C(C)=O.CF	77	7  (loss of fluoromethane)
C/C=C/C(C)(F)OC.C=O	90	19  (loss of formaldehyde)
**C#CN(CC)CCCCN**
C=C=NCC.C=CCCN	51	5
CCN1[C]CC(CN)CC1	55	-8
C#CN(CC)CCC=C.N	74	15  (loss of ammonia)
C=C1C(CN)CCN1CC	78	-40
**[NH2+]=C(CCl)O[B-](F)(F)F**
NC(F)(CCl)OB(F)F	38	27  ([1,3] shift of a group)
FB(F)F.N=C(O)CCl	54	30
FB(F)F.N/C(O)=C\Cl	72	41
[NH3+]/C(=C\Cl)O[B-](F)(F)F	89	30  ([1,3] hydrogen shift)
CCl.FB(F)F.N=C=O	102	34